Computed barriers and reaction energies (gas phase, electronic energies; products apart; ±0.6 kcal/mol)

reactant: C[C@]1(N)OC[O:1][C@@H:2]([OH:3])C1=N
product: CC(N)(OC[OH:1])C(=N)[CH:2]=[O:3]
bonds: broken O1-C2, O3-H4; formed O1-H4
barrier: 47.6 kcal/mol
reaction energy: 7.6 kcal/mol

reactant: N=C1[C@H](O)OC[O:3][C@@:2]1(N)[CH3:1]
product: N=C(C(O)OC[OH:3])[C:2](N)=[CH2:1]
bonds: broken C1-H4, C2-O3; formed O3-H4
barrier: 47.7 kcal/mol
reaction energy: 11.6 kcal/mol

reactant: C[C@@:1]1(N)C(=[NH:4])[C@H](O)O[CH2:3][O:2]1
product: C/[C:1](N)=C(\C(O)O[CH:3]=[O:2])[NH2:4]
bonds: broken C1-O2, C3-H5; formed N4-H5
barrier: 54.9 kcal/mol
reaction energy: -11.2 kcal/mol

reactant: C[C@@:1]1([NH2:2])C(=N)[C@H](O)OC[O:3]1
product: C[C:1](C(=N)C(O)OC[OH:3])=[NH:2]
bonds: broken C1-O3, N2-H4; formed O3-H4
barrier: 60.3 kcal/mol
reaction energy: 7.6 kcal/mol

reactant: C[C@]1([NH2:1])OCO[C@@H](O)[C:2]1=[NH:3]
product: C[C@]12OCO[C@@H](O)[C@@:2]1([NH2:3])[NH:1]2
bonds: broken N1-H4; formed N1-C2, N3-H4
barrier: 60.8 kcal/mol
reaction energy: 15.5 kcal/mol

reactant: CC[C:1](C)(C=[O:4])[CH:2]=[NH:3]
product: CC/[C:1](C)=C/[OH:4].[CH:2]#[N:3]
bonds: broken C1-C2, N3-H5; formed O4-H5
barrier: 38.9 kcal/mol
reaction energy: 16.1 kcal/mol

reactant: CC[C:1](C)(C=[O:4])[CH:2]=[NH:3]
product: CC/[C:1](C)=C\[OH:4].[CH:2]#[N:3]
bonds: broken C1-C2, N3-H5; formed O4-H5
barrier: 39.3 kcal/mol
reaction energy: 16.2 kcal/mol

reactant: C[C:3](C=N)(C=[O:4])[CH2:2][CH3:1]
product: C/[C:3](C=N)=C/[OH:4].[CH2:1]=[CH2:2]
bonds: broken C1-H5, C2-C3; formed O4-H5
barrier: 56.6 kcal/mol
reaction energy: 21.9 kcal/mol

reactant: C[CH2:1][C:2](C)(C=N)[CH:3]=O
product: C/[CH:1]=[C:2](\C)C=N.O=[CH2:3]
bonds: broken C1-H4, C2-C3; formed C3-H4
barrier: 75.3 kcal/mol
reaction energy: 24.9 kcal/mol

reactant: CCC(C)(C=[NH:1])[CH:2]=[O:3]
product: CC[C@@]1(C)C=[N:1][C@H:2]1[OH:3]
bonds: broken N1-H4; formed N1-C2, O3-H4
barrier: 78.8 kcal/mol
reaction energy: 15.1 kcal/mol

reactant: CC[C:1](C)(C=O)[CH:2]=[NH:3]
product: CC[CH:1](C)C=O.[CH:2]#[N:3]
bonds: broken C1-C2, N3-H4; formed C1-H4
barrier: 92.9 kcal/mol
reaction energy: 8.8 kcal/mol